Calculated reaction energies (gas phase, electronic energies; relative to separate molecules; ±4 kJ/mol)

CC1(O[PH2:3])CC1.CON(C)[CH:1]=[NH:2] → CON(C)[CH:1]([NH2:2])[PH:3]OC1(C)CC1 (addition): broken P3-H4; formed C1-P3, N2-H4; reaction energy -69 kJ/mol

CC1(O[PH2:3])CC1.CON(C)[CH:1]=[NH:2] → CON(C)[CH2:1][NH:2][PH:3]OC1(C)CC1 (addition): broken P3-H4; formed C1-H4, N2-P3; reaction energy -118 kJ/mol